Isomers by computed energy, kcal/mol (electronic energies, gas phase; best shapes found; from a machine-learned potential)

isomer,energy
C[C@@H](CN=N)[C@@H](C)C(=N)N,0
C[C@@H](CN=N)[C@@](C)(N)C=N,13 ± 1
C/C(CN=N)=C(\C)C(N)N,19 ± 1
C=C(C(N)N)C(C)CN=N,19 ± 1
C[C@@H](CN=N)[C@@]1(C)N[C@@H]1N,25 ± 1
C[C@@H](CN=[N-])[C@@](C)(N)C=[NH2+],45 ± 2

isomer,energy
C[C@@H]1SCN(SN)[C@@H]1C,0
C=CN(CSCC)SN,16 ± 1
CCSCN1C(C)S1=N,45 ± 1

isomer,energy
CCC1=C([SiH3])O[C@@H](N)[C@H]1C,0
CC/C(=C/CCN)C(=O)[SiH3],14 ± 1
C=C/C(CC)=C(/[SiH3])OCN,23 ± 1

isomer,energy
O=C(CO)/N=C\O/C=C/S,0
O=C(CO)/N=C\OCC=S,1 ± 1
O/C=C1\N=COCC(S)O1,2 ± 1
O=C/N=C(/CO)O/C=C/S,2 ± 1
OCC1=N[C@@H]2O[C@@H]2[C@@H](S)O1,4 ± 1
O/C=C(O)\N=C/O/C=C/S,19 ± 1